Computed activation energies (gas phase, electronic energies; relative to separate molecules; closed-shell steps only; from a machine-learned potential, ±3 kJ/mol)

Start: CB1C/C1=C\Br.CSC(C)(C)F

| product | barrier (kJ/mol) | kind |
|---|---|---|
| CSC(C)(F)CB(C)C/C=C\Br | 87 |  |
| CSC(C)(F)CB(C)/C(C)=C/Br | 93 |  |


Start: CCCC/N=C(/C)OC

| product | barrier (kJ/mol) | kind |
|---|---|---|
| C.CCC/C=N/C(C)=O | 288 | loss of methane |


Start: CC1=CC=CNO1

| product | barrier (kJ/mol) | kind |
|---|---|---|
| CC(=O)/C=C\C=N | 40 | ring opening |